Computed barriers for different R in [R]C=CC=O with methyl vinyl ether ([4+2] cycloaddition) (gas phase, electronic energies; relative to separate molecules; lowest routes found; from a machine-learned potential)

R = dimethylphosphino: C=COC.CP(C)/C=C/C=O → CO[C@@H]1C[C@H](P(C)C)C=CO1

barrier, eV
C=COC.O=C/C=C/F → CO[C@@H]1C[C@H](F)C=CO1: 0.77 ± 0.03
C=COC.CC(=O)/C=C/C=O → CO[C@@H]1C[C@H](C(C)=O)C=CO1: 0.79 ± 0.02
C=COC.C[Si](C)(C)/C=C/C=O → CO[C@@H]1C[C@H]([Si](C)(C)C)C=CO1: 0.81 ± 0.04
C=COC.O=C/C=C/C1CO1 → CO[C@@H]1C[C@H]([C@H]2CO2)C=CO1: 0.83 ± 0.02
C=COC.CS(=O)/C=C/C=O → COC1CC(S(C)=O)C=CO1: 0.85 ± 0.04
C=CC=O.C=COC → COC1CCC=CO1: 0.85 ± 0.01
C=COC.CP(C)/C=C/C=O → CO[C@@H]1C[C@H](P(C)C)C=CO1: 0.88 ± 0.03
C=COC.O=C/C=C/[SiH3] → CO[C@@H]1C[C@H]([SiH3])C=CO1: 1.03 ± 0.03